Easiest reactions found, calculated (gas phase, electronic energies; reactants and products apart; closed-shell steps only; ±3 kJ/mol)

reactant: C=C(N)C#CN.Oc1n[nH]s[nH]o1
product: NC#CC(N)Cn1nc(O)o[nH]s1
reaction energy: -53 kJ/mol
barrier: 286 kJ/mol

reactant: CC(C)[C@@H](N)[C@H](N)[C@H](C)O
product: CC(C)=C[C@H](N)[C@H](C)O.N
reaction energy: 53 kJ/mol
barrier: 331 kJ/mol

reactant: CC(C)[C@@H](N)[C@H](N)[C@H](C)O
product: C.CC(C)[C@@H](N)[C@H](N)C=O
reaction energy: 50 kJ/mol
barrier: 386 kJ/mol

reactant: CPC(C)(F)C(=O)NS
product: CPC(C)(F)/C(O)=N\S
reaction energy: 54 kJ/mol
barrier: 201 kJ/mol

reactant: CPC(C)(F)C(=O)NS
product: C/P=C(/C)C(=O)NS.F
reaction energy: 54 kJ/mol
barrier: 225 kJ/mol

reactant: CPC(C)(F)C(=O)NS
product: C/P=C(\C)C(=O)NS.F
reaction energy: 48 kJ/mol
barrier: 226 kJ/mol

reactant: CPC(C)(F)C(=O)NS
product: C/C(F)=C(\O)NS.C=P
reaction energy: 222 kJ/mol
barrier: 227 kJ/mol

reactant: CPC(C)(F)C(=O)NS
product: CP1[C@](C)(F)[C@]1(O)[NH2+][S-]
reaction energy: 150 kJ/mol
barrier: 244 kJ/mol

reactant: CPC(C)(F)C(=O)NS
product: CC(C(=O)NS)=[PH](C)F
reaction energy: -41 kJ/mol
barrier: 246 kJ/mol

reactant: CPC(C)(F)C(=O)NS
product: CP(NS)C(C)(F)C=O
reaction energy: 33 kJ/mol
barrier: 354 kJ/mol

reactant: CPC(C)(F)C(=O)NS
product: CP1O[C@@H](NS)[C@]1(C)F
reaction energy: 32 kJ/mol
barrier: 367 kJ/mol